Calculated relative energies of isomers, kcal/mol (gas phase, electronic energies; best shapes found; ±0.6 kcal/mol)

O=CC1=CNC(O)C1=O  0.0
C=C(C=O)C(=O)/C=N/O  49.2
O=C=C(C=O)/C=C/NO  57.4
O=CC1=CC(NO)C1=O  68.1

---

CO/C(=C\Cl)C1=CC(=O)C1  0.0
CO[C@]12[C@H]3[C@H](C(=O)[C@H]31)[C@H]2Cl  16.4
COC1=C2CC(=O)[C@@H]2[C@H]1Cl  28.3

---

C=C(/C(O)=N/C)N(C)S  0.0
CNCC(=C=O)N(C)S  16.3
CN(S)C1=C(O)N(C)C1  21.9

---

SCN=C1CCOCC1  0.0
SCNC1=CCOCC1  1.1
[S-]C[NH+]=C1CCOCC1  20.9